Computed reactions, easiest found (electronic energies, gas phase; reactants and products apart; closed-shell steps only; from a machine-learned potential)

product, barrier, reaction energy (kJ/mol)

Start: C/N=C(NCS)/C(O)=C\O
CN/C(NCS)=C(/O)C=O	13 ± 3	-15 ± 3  ([1,5] hydrogen shift)
C/N=C([NH2+]C[S-])/C(O)=C\O	180 ± 3	+121 ± 3  ([1,3] hydrogen shift)
CN1SCN/C1=C(\O)CO	254 ± 9	+43 ± 3

---

Start: C=CC1(CF)CCC=C1C
C[C@H]1[C@@]2(CF)CC=C[C@@]12C	191 ± 3	+14 ± 3
C#C.CC1=C(CF)CCC1	304 ± 3	+160 ± 3  (loss of acetylene)

---

Start: C=C1[C@H](C)[C@@H](Cl)OC[C@H]1C=N
C#N.CC1=CCO[C@H](Cl)[C@H]1C	175 ± 3	+21 ± 3  (loss of hydrogen cyanide)
C=C1C(C)=COCC1C=N.Cl	176 ± 3	+46 ± 3  (loss of hydrogen chloride)
CC1=C2CNC[C@@H]2CO[C@@H]1Cl	297 ± 9	-36 ± 3
C#C[C@H](C)[C@@H](Cl)OC/C=C/N	303 ± 3	+142 ± 3
C[C@@H]1[C@@H](Cl)OC[C@H]2C=N[C@]21C	400 ± 3	+29 ± 3

---

Start: CC1(S)COC=C1F
Cc1cocc1F.S	206 ± 9	+7 ± 2  (loss of hydrogen sulfide)
C[C@]12COC[C@@]1(F)S2	252 ± 2	-26 ± 2
CC/C(S)=C(/F)C=O	317 ± 3	-33 ± 2
C[C@H]1C(F)=CO[C@H]1S	333 ± 3	+3 ± 2
CO/C=C(/F)C(C)=S	335 ± 2	+48 ± 3
FC1=COCC1CS	354 ± 2	+10 ± 2
C/C(S)=C/O/C=C/F	403 ± 9	+65 ± 2

---

Start: C=N/C(O)=C/Br.OC#CCO
OCC1=C(O)C(Br)C(O)=NC1	62 ± 3	-340 ± 3  ([4+2] cycloaddition)
C=NC(O)(CBr)C(=C=O)CO	91 ± 3	-222 ± 3  (addition)

---

Start: C[C@H]1C[C@H]1CCSN
C=C[C@@H]1C[C@@H]1C.NS	254 ± 3	+103 ± 2
C=C(C)CCCSN	296 ± 9	-33 ± 2

---

Start: C=CC(C)(C)N(O)O
CC=C(C)C.O=NO	129 ± 2	-9 ± 2
C=CC(C)(C)N=O.O	174 ± 2	-42 ± 2  (loss of water)
CC1ON(O)C1(C)C	291 ± 2	+3 ± 2

---

Start: O=C=C1NSC1=O
N=C1C(=O)OC1=S	128 ± 9	-66 ± 2  ([3,3] sigmatropic shift)
O=C=C(C#[O+])N[S-]	177 ± 9	+128 ± 9  (ring opening)
O=C1OC2=C1NS2	224 ± 2	+221 ± 2  (ring closure (ring of 4))

---

Start: CCOC(N)(CF)ON
CCOC(=N)CF.NO	210 ± 3	+41 ± 3
CCO.N=C(CF)ON	225 ± 3	+53 ± 3  (loss of ethanol)
CCOC(N)(F)CON	250 ± 3	-4 ± 3
C=C.NOC(N)(O)CF	291 ± 3	+63 ± 3  (loss of ethylene)
CCOC(F)(CN)ON	328 ± 3	-18 ± 3

---

Start: C=NC(C)(C)N.OC1(CS)OP1
CN(SCC1(O)OP1)C(C)(C)N	346 ± 4	-31 ± 4  (addition)

---

Start: C=C1CC(F)=CC1N
C=C1C=CC(F)=C1.N	225 ± 2	+35 ± 2  (loss of ammonia)
C=C1CC(F)=[C-]C1[NH3+]	305 ± 2	+279 ± 2  ([1,3] hydrogen shift)
C=C(F)CC(=C)C=N	320 ± 9	+31 ± 2
C[C@]12CC(F)=C[C@H]1N2	323 ± 2	+32 ± 2
CC1=C(N)C=C(F)C1	394 ± 9	-35 ± 2  ([1,3] hydrogen shift)
C[C@]12C=C(F)[C@H]1[C@H]2N	434 ± 2	+167 ± 2

---

Start: C=C(O)C(Cl)(CN)ON
C[C@]1(O)NO[C@]1(Cl)CN	245 ± 3	-8 ± 3
Cl.NCC(=O)C(=O)CN	250 ± 9	-145 ± 3  (loss of hydrogen chloride)
CC(=O)C(Cl)(CN)ON	266 ± 3	-42 ± 3  ([1,3] hydrogen shift)
C[C@]1(O)NC[C@]1(Cl)ON	317 ± 3	+11 ± 3